Calculated reactions, lowest barriers found (gas phase, electronic energies; products apart; closed-shell steps only; from a machine-learned potential)

{"reactant": "C=C1C(=O)SCC1(Br)C(Cl)Cl", "reactions_kj_mol": [{"product": "O=C1SCC(C(Cl)Cl)=C1CBr", "barrier": 192, "reaction_energy": -35, "error": 9, "type": "[1,3] shift of a group"}, {"product": "Br.C=C1C(=O)SC=C1C(Cl)Cl", "barrier": 211, "reaction_energy": 50, "error": 9, "type": "loss of hydrogen bromide"}, {"product": "ClC(Cl)C1(Br)CSC2=C1CO2", "barrier": 287, "reaction_energy": 195, "error": 3, "type": "ring closure (ring of 4)"}, {"product": "C=C(C=O)C(Br)(C=S)C(Cl)Cl", "barrier": 312, "reaction_energy": 146, "error": 3}, {"product": "CC(=C=O)C(Br)(C=S)C(Cl)Cl", "barrier": 370, "reaction_energy": 130, "error": 9}, {"product": "C=C1C(=S)OCC1(Br)C(Cl)Cl", "barrier": 425, "reaction_energy": 63, "error": 9, "type": "[1,3] shift of a group"}, {"product": "C=C1[C-](O)[S+]=CC1(Br)C(Cl)Cl", "barrier": 455, "reaction_energy": 221, "error": 9, "type": "[1,4] hydrogen shift"}]}

---

{"reactant": "C=C1NCC1OC(N)=O", "reactions_kj_mol": [{"product": "NC(=O)OCC1=CCN1", "barrier": 211, "reaction_energy": 27, "error": 3, "type": "[3,3] sigmatropic shift"}, {"product": "C=C1NCC1OC(=N)O", "barrier": 222, "reaction_energy": 87, "error": 3, "type": "[1,3] hydrogen shift"}, {"product": "C=C1C=CN1.NC(=O)O", "barrier": 251, "reaction_energy": 87, "error": 3}, {"product": "CC1=NCC1OC(N)=O", "barrier": 261, "reaction_energy": -25, "error": 3}, {"product": "C=C1[C@H]2CN1[C@](N)(O)O2", "barrier": 299, "reaction_energy": 159, "error": 3}, {"product": "NC1(O)CC2=C(CN2)O1", "barrier": 344, "reaction_energy": 173, "error": 3}, {"product": "C#CC(CN)OC(N)=O", "barrier": 346, "reaction_energy": 41, "error": 3}]}

---

{"reactant": "C=C(C)C(S)CC[SiH3]", "reactions_kj_mol": [{"product": "CC1(C)SC1CC[SiH3]", "barrier": 210, "reaction_energy": -26, "error": 2}, {"product": "CC1(C)[C@H]([SiH3])C[C@H]1S", "barrier": 390, "reaction_energy": 10, "error": 2}]}

---

{"reactant": "C[C@H](N)C(=N)[C@@H](Cl)CO", "reactions_kj_mol": [{"product": "CC(N)C(=N)/C=C/O.Cl", "barrier": 248, "reaction_energy": 57, "error": 3, "type": "loss of hydrogen chloride"}, {"product": "CC(N)/C(N)=C(\\Cl)CO", "barrier": 273, "reaction_energy": 10, "error": 3, "type": "[1,3] hydrogen shift"}, {"product": "C[C@@H]1N[C@@]1(N)[C@@H](Cl)CO", "barrier": 303, "reaction_energy": 46, "error": 3}, {"product": "C=CC(=N)C(Cl)CO.N", "barrier": 322, "reaction_energy": 65, "error": 3, "type": "loss of ammonia"}, {"product": "CCN.N#CC(Cl)CO", "barrier": 389, "reaction_energy": 61, "error": 3}]}